Calculated reaction path (gas phase, no zero-point energy; from a machine-learned potential, ±0.7 kcal/mol)

N#CSCC1=C=CCC=N1 → C=C1N=CCC=C1N=C=S ([3,3] sigmatropic shift)

Start (Å)
N -1.3 3.8 1.0
C -0.3 3.4 0.7
S 1.3 2.9 0.4
C 1.2 1.2 1.0
C 0.3 0.3 0.2
C -1.0 -0.0 0.5
C -1.6 -1.1 -0.0
C -0.7 -2.1 -0.6
C 0.4 -1.3 -1.3
N 0.8 -0.2 -1.1
H 2.2 0.8 0.9
H 0.9 1.2 2.0
H -2.7 -1.1 -0.3
H -1.2 -2.8 -1.3
H -0.2 -2.7 0.2
H 0.9 -1.8 -2.2

Saddle point (Å), 11.3 kcal/mol above the start
N -1.5 2.1 0.8
C -0.6 2.8 0.7
S 1.0 3.1 0.5
C 1.6 1.2 0.8
C 0.7 0.3 0.2
C -0.6 0.2 0.5
C -1.5 -0.7 0.1
C -0.8 -1.9 -0.5
C 0.4 -1.4 -1.3
N 1.1 -0.3 -1.0
H 2.6 1.2 0.5
H 1.5 1.2 1.9
H -2.6 -0.5 -0.1
H -1.5 -2.5 -1.1
H -0.4 -2.6 0.3
H 0.7 -2.0 -2.2

Product (Å), -55.9 kcal/mol from the start
N -0.7 1.8 0.5
C -0.4 2.9 0.9
S -0.0 4.3 1.3
C 2.0 0.9 0.3
C 1.0 0.1 0.1
C -0.4 0.5 0.2
C -1.4 -0.4 -0.1
C -1.1 -1.8 -0.6
C 0.3 -2.0 -0.6
N 1.3 -1.2 -0.3
H 3.0 0.5 0.3
H 1.9 1.9 0.6
H -2.5 -0.0 -0.0
H -1.6 -2.0 -1.5
H -1.6 -2.5 0.1
H 0.6 -3.0 -0.9

Bond lengths, start to saddle to product (Å; atoms in order): S3–C4 1.84, 2.03, 4.10; N1–C6 3.84, 2.07, 1.38


C[C@H]1O[C@]2(C)C[C@H]1C2 → C=C1CC(C(C)O)C1

Start (Å)
C -2.2 -0.7 -0.9
C -0.7 -0.9 -0.7
O 0.1 0.3 -1.2
C 0.9 0.6 0.0
C 1.8 1.7 -0.2
C 1.3 -0.8 0.5
C -0.2 -1.0 0.7
C -0.2 0.5 1.1
H -2.5 0.2 -0.3
H -2.7 -1.6 -0.7
H -2.4 -0.4 -2.0
H -0.4 -1.8 -1.3
H 2.4 1.5 -1.1
H 2.3 2.0 0.7
H 1.2 2.6 -0.5
H 1.8 -1.5 -0.3
H 1.9 -0.8 1.4
H -0.6 -1.8 1.3
H 0.2 0.6 2.1
H -1.1 1.1 1.0

Saddle point (Å), 72.8 kcal/mol above the start
C -2.1 -0.8 -1.1
C -0.6 -0.9 -0.9
O 0.1 0.2 -1.4
C 1.1 0.7 0.6
C 1.8 1.8 -0.0
C 1.3 -0.7 0.7
C -0.2 -0.9 0.6
C -0.3 0.6 1.1
H -2.5 0.1 -0.7
H -2.6 -1.6 -0.7
H -2.2 -0.7 -2.2
H -0.2 -1.8 -1.3
H 1.2 1.2 -0.9
H 2.9 1.6 -0.2
H 1.5 2.8 0.1
H 1.9 -1.2 -0.0
H 1.7 -0.9 1.7
H -0.7 -1.6 1.2
H -0.2 0.7 2.2
H -1.1 1.3 0.8

Product (Å), 7.6 kcal/mol from the start
C -2.2 -0.9 -1.0
C -0.7 -0.9 -0.9
O -0.2 0.2 -1.8
C 1.3 0.9 0.8
C 2.1 1.9 0.6
C 1.4 -0.6 0.6
C -0.2 -0.7 0.5
C -0.2 0.8 1.0
H -2.6 0.0 -0.6
H -2.6 -1.8 -0.4
H -2.5 -1.0 -2.0
H -0.3 -1.8 -1.3
H 0.7 0.3 -1.7
H 3.2 1.7 0.3
H 1.8 2.9 0.7
H 2.0 -1.0 -0.2
H 1.7 -1.1 1.5
H -0.6 -1.4 1.1
H -0.5 0.8 2.1
H -0.8 1.5 0.4

Changing bonds at start, saddle and product (Å; atoms numbered as listed): O3–C4 1.44, 2.21, 3.06; C5–H13 1.09, 1.28, 3.08; O3–H13 2.67, 1.46, 0.96


NCC1C=C1Cc1ccccc1 → NC[C@@H]1C=C1[C@@H]1[C@@H]2C=CC=C[C@@H]21

Start (Å)
C -1.4 1.3 0.0
C -0.2 1.1 0.1
C -0.6 2.4 0.7
C 1.0 0.2 -0.1
C 0.6 -1.1 -0.7
C -0.3 -2.0 -0.1
C -0.6 -3.2 -0.7
C -0.1 -3.6 -1.9
C 0.7 -2.7 -2.6
C 1.1 -1.5 -2.0
C -0.7 2.6 2.2
N 0.5 3.2 2.8
H -2.4 1.0 -0.3
H -0.4 3.3 0.1
H 1.7 0.7 -0.7
H 1.5 -0.0 0.9
H -0.7 -1.8 0.9
H -1.3 -3.9 -0.2
H -0.4 -4.5 -2.4
H 1.1 -2.9 -3.5
H 1.8 -0.8 -2.5
H -1.5 3.3 2.4
H -0.9 1.7 2.7
H 1.3 2.6 2.5
H 0.7 4.1 2.3

Saddle point (Å), 71.8 kcal/mol above the start
C -1.7 1.1 0.8
C -0.4 1.0 0.3
C -0.8 2.3 1.0
C 0.6 0.4 -0.4
C 0.5 -1.0 -0.8
C -0.8 -1.8 -0.6
C -1.0 -3.0 -1.2
C -0.0 -3.5 -2.1
C 1.1 -2.8 -2.3
C 1.4 -1.6 -1.8
C -0.3 2.7 2.4
N 1.0 3.4 2.4
H -2.6 0.6 1.1
H -1.0 3.2 0.4
H 1.6 0.9 -0.5
H 1.0 -1.1 0.3
H -1.5 -1.4 0.1
H -1.9 -3.5 -1.0
H -0.2 -4.5 -2.5
H 1.9 -3.2 -3.0
H 2.3 -1.1 -2.0
H -1.0 3.3 2.9
H -0.2 1.8 3.0
H 1.7 2.8 1.9
H 0.9 4.3 1.8

Product (Å), 35.5 kcal/mol from the start
C -1.4 0.6 -0.4
C -0.1 0.5 -0.1
C -0.7 1.9 -0.3
C 1.2 -0.2 0.1
C 1.2 -1.6 0.7
C -0.1 -2.3 1.0
C -0.9 -2.6 0.1
C -0.6 -2.5 -1.3
C 0.6 -2.0 -1.7
C 1.5 -1.4 -0.8
C -0.8 2.8 0.9
N 0.3 3.7 1.2
H -2.3 0.1 -0.5
H -0.5 2.5 -1.2
H 2.0 0.4 0.3
H 2.0 -1.7 1.4
H -0.3 -2.5 2.1
H -1.9 -3.1 0.4
H -1.3 -2.9 -2.1
H 0.8 -2.0 -2.8
H 2.6 -1.5 -1.1
H -1.7 3.5 0.8
H -1.0 2.2 1.8
H 1.2 3.1 1.3
H 0.5 4.3 0.4

Bond lengths, start to saddle to product (Å; atoms in order): C4–H16 1.09, 1.68, 2.20; C4–C10 2.52, 2.56, 1.53; C5–H16 2.15, 1.16, 1.08